Loss of hydrogen fluoride, calculated barrier and reaction energy (gas phase, electronic energies; products apart; closed-shell steps only; ±0.6 kcal/mol)

barrier, reaction energy in kcal/mol
CC1(F)ONCCS1 → C=C1ONCCS1.F: 48, 22
CC(C)C(F)(Cl)CO → CC(C)/C(Cl)=C\O.F: 68, 15
C=CC(F)CSCC → C=C=CCSCC.F: 76, 25
CC(C)C(F)(Cl)CO → CC(C)/C(Cl)=C/O.F: 66, 11
COC(O)(F)NCF → C=NC(O)(F)OC.F: 54, 16
C#C[C@](C)(F)[C@@H](C)S → C#CC(=C)C(C)S.F: 59, 12
CN1CC([C@H](O)S)=C[C@H]1F → Cn1ccc(C(O)S)c1.F: 36, -7
NC1(F)COC=CCN1[SiH3] → F.N=C1COC=CCN1[SiH3]: 35, 7
CC/C(CS)=C(\C)CF → C=C(C)/C(=C\C)CS.F: 74, 11
C#C[C@](C)(F)[C@@H](C)S → C#C/C(C)=C(/C)S.F: 62, 7
C[C@H](O)[C@@]1(F)CO1 → C/C(O)=C1\CO1.F: 71, 28
CC1(F)ONCCS1 → CC1=[S+]CC[N-]O1.F: 44, 47
C=C(C)OC#CC(C)F → C=CC#COC(=C)C.F: 61, 12
CC[C@H](C)[C@@](C)(F)OCS → C=C(OCS)C(C)CC.F: 48, 19